Computed reactant, transition state and product (gas phase, electronic energies; ±0.06 eV)

FC/C(=C1\S2=NC12Cl)C1CC1 → F/C=C(\C1CC1)C1(S)N=C1Cl

Start (Å)
F -2.752 -0.751 0.207
C -1.972 0.046 -0.616
C -0.647 0.286 0.043
C -0.231 1.540 0.222
C 0.892 2.277 0.805
Cl 2.285 1.736 1.624
N 0.601 3.522 0.620
S -0.927 3.136 -0.190
C 0.113 -0.917 0.472
C 0.526 -1.932 -0.564
C 1.563 -1.100 0.133
H -1.841 -0.487 -1.557
H -2.511 0.977 -0.794
H -0.221 -1.332 1.413
H 0.326 -1.701 -1.600
H 0.433 -2.974 -0.302
H 2.194 -1.568 0.872
H 2.040 -0.324 -0.447

Saddle point (Å), 2.36 eV above the start
F -2.482 -0.828 -0.740
C -1.640 0.194 -0.912
C -0.498 0.269 -0.053
C -0.203 1.567 0.257
C 0.847 2.322 0.914
Cl 2.213 1.578 1.686
N 0.684 3.572 0.832
S -1.275 2.813 -0.283
C 0.134 -0.929 0.555
C 0.290 -2.178 -0.268
C 1.497 -1.358 0.075
H -1.623 0.545 -1.936
H -2.237 1.702 -0.453
H -0.056 -1.065 1.610
H -0.062 -2.146 -1.289
H 0.151 -3.124 0.230
H 2.181 -1.732 0.820
H 1.949 -0.771 -0.709

Product (Å), 0.74 eV from the start
F -1.991 -1.139 -1.550
C -1.662 0.056 -1.047
C -0.653 0.209 -0.188
C -0.370 1.556 0.374
C 0.712 1.740 1.302
Cl 1.294 1.603 2.877
N 1.097 2.123 0.176
S -1.596 2.862 0.246
C 0.202 -0.906 0.292
C 0.650 -2.010 -0.623
C 1.645 -0.994 -0.151
H -2.292 0.851 -1.413
H -2.575 2.180 0.853
H 0.021 -1.187 1.323
H 0.334 -1.959 -1.652
H 0.697 -3.005 -0.208
H 2.374 -1.288 0.590
H 1.983 -0.257 -0.862

Bond lengths, start to saddle to product (Å; atoms in order): C2–H13 1.09, 1.69, 2.99; C5–S8 2.24, 2.49, 2.78; N7–S8 1.77, 2.38, 2.79; C4–N7 2.19, 2.27, 1.58; S8–H13 2.75, 1.48, 1.34